Reactions found by calculation (gas phase, electronic energies; products apart; closed-shell steps only; from a machine-learned potential)

CC[C:1](Cl)([O:2][OH:3])[C:4](=N)[OH:5]>>CC[C:1](Cl)=[O:2].N=[C:4]=[O:5].[OH2:3]
broken C1–C4, O2–O3, O5–H6; formed O3–H6
barrier 42.6 ± 0.7 kcal/mol, reaction energy -61.8 ± 0.6 kcal/mol

CC[C:1](Cl)([O:2][OH:3])[C:4](=N)O>>CC[C:1](Cl)=[O:2].N=[C:4](O)[OH:3]
broken C1–C4, O2–O3; formed O3–C4
barrier 59.4 ± 2.1 kcal/mol, reaction energy -64.5 ± 0.6 kcal/mol

CCC(Cl)(OO)[C:1](=[NH:2])[OH:3]>>CCC(Cl)(OO)[C:1]#[N:2].[OH2:3]
broken C1–O3, N2–H4; formed O3–H4
barrier 67.8 ± 0.6 kcal/mol, reaction energy +14.0 ± 0.6 kcal/mol